Isomers, calculated energies in kcal/mol (electronic energies, gas phase; best shapes found; from a machine-learned potential, ±0.6 kcal/mol)

| isomer | energy |
|---|---|
| C=C[C@H](O)[C@@H](C=O)/N=N\C | 0.0 |
| C=C[C@H](O)[C@H]1[C@H](O)N1N=C | 10.0 |
| C=CC(O)C1=NN(C)OC1 | 11.2 |

| isomer | energy |
|---|---|
| NN1CCCC(O)C1=O | 0.0 |
| C[C@H]1C[C@@H](O)C(=O)N1N | 0.0 |
| C[C@H](O)[C@@]1(N)N=CCO1 | 3.6 |
| C=CN(N)C(=O)C(C)O | 17.9 |
| C=CN1N[C@]1(O)[C@@H](C)O | 47.4 |
| C=CN(N)[C@]1(O)O[C@H]1C | 51.0 |
| C=[C-]N([NH3+])C(=O)C(C)O | 88.5 |

| isomer | energy |
|---|---|
| C/N=C/C(C)/C=C(/C)N | 0.0 |
| CNC/C(C)=C\C(C)=N | 6.1 |
| CN[C@H]1[C@H](C)[C@H]1C(C)=N | 10.5 |
| [CH2-]/C([NH3+])=C/C(C)/C=N/C | 57.2 |

| isomer | energy |
|---|---|
| C=C(C)C(C)(Cl)/N=C/C | 0.0 |
| C=C(C)/C(C)=N/CCCl | 1.6 |
| C[C@H]1C[C@H]2CN2[C@@]1(C)Cl | 3.7 |
| C=C(C)C(C)(Cl)N1CC1 | 18.8 |

| isomer | energy |
|---|---|
| CO/C(C=O)=C(/N)C(O)=S | 0.0 |
| COC1(C(=N)C(=O)S)CO1 | 18.4 |
| COC1(C(=N)C(O)=S)CO1 | 19.5 |
| O/C(S)=C1/NCOC12CO2 | 20.5 |
| COC1([O-])C[S+]=C(O)C1=N | 34.1 |

| isomer | energy |
|---|---|
| N#CC1COCSC1 | 0.0 |
| N=C1[C@H]2CO[C@@H]1SC2 | 6.6 |
| NC1=COCC1C=S | 19.9 |